Computed activation energies (electronic energies, gas phase; relative to separate molecules; closed-shell steps only; machine-learned potential)

**O=C1CC(=NCBr)C1**
→ Br.C=NC1=CC(=O)C1: Ea = 1.71 ± 0.03 eV  (loss of hydrogen bromide)
→ Br.C=NC(=C)C=C=O: Ea = 2.24 ± 0.02 eV  (loss of hydrogen bromide)
→ O[C@@]12C[C@]1(/N=C\Br)C2: Ea = 2.54 ± 0.02 eV
→ O[C@@]12C[C@]1(/N=C/Br)C2: Ea = 2.60 ± 0.02 eV
→ O=C1C=C(NCBr)C1: Ea = 3.24 ± 0.02 eV  ([1,3] hydrogen shift)
→ OC1=C/C(=N\CBr)C1: Ea = 3.28 ± 0.03 eV

---

**C=NB(CC=S)OC**
→ C=CSB(N=C)OC: Ea = 1.12 ± 0.03 eV  ([1,3] shift of a group)
→ COB1C=CSCN1: Ea = 2.13 ± 0.02 eV
→ C#N.COBCC=S: Ea = 2.40 ± 0.02 eV  (loss of hydrogen cyanide)

---

**CCN(ON)C(C)=S**
→ CC/N=C(/C)[S-].[NH2+]=O: Ea = 1.21 ± 0.09 eV  (dissociation)
→ C/C(S)=N/ON.C=C: Ea = 2.62 ± 0.02 eV  (loss of ethylene)

---

**O=C=C1OCB2CC1CO2**
→ C=[B-]1CC(C(=O)C#[O+])CO1: Ea = 0.92 ± 0.09 eV  (ring opening)
→ [O+]#C[C@H]1OC[B-]2=C[C@H]1CO2: Ea = 3.00 ± 0.03 eV  (hydrogen shift)
→ O=C1[C@H]2OCB3C[C@@]12CO3: Ea = 3.41 ± 0.03 eV

---

**C1=NPCCC1.C=C1CON1S**
→ SN1OCC1CP1CCCC=N1: Ea = 2.11 ± 0.04 eV  (addition)

---

**CC1NCCN=C1O**
→ CC1NCCNC1=O: Ea = 1.45 ± 0.02 eV  ([1,3] hydrogen shift)
→ CCNCCN=C=O: Ea = 3.83 ± 0.02 eV
→ C[C@H]1N2CCN[C@]12O: Ea = 3.88 ± 0.03 eV
→ CC1=C=NCCN1.O: Ea = 4.03 ± 0.03 eV  (loss of water)

---

**O=C1CC[C@H]2C[C@@H]1O2**
→ C=CCCC(=O)C=O: Ea = 2.50 ± 0.09 eV
→ C=CC(=O)CCC=O: Ea = 2.69 ± 0.01 eV
→ O=C1CC=CCC1O: Ea = 2.87 ± 0.01 eV
→ OC1=C2CC(CC1)O2: Ea = 3.38 ± 0.01 eV  ([1,3] hydrogen shift)
→ O=C1C[C@H]2CC[C@@H]1O2: Ea = 3.43 ± 0.02 eV

---

**CC1=C(O)C1Br.CON1CC1=S**
→ C=C1[C@H](Br)[C@@]1(O)[C@]1(S)CN1OC: Ea = 1.17 ± 0.04 eV  (addition)

---

**CN1[C@]2(C)[C@](N)(Cl)[C@]12C**
→ CN1[C@@]2(C)C(=[NH2+])[C@@]12C.[Cl-]: Ea = 0.62 ± 0.03 eV  (dissociation)
→ C/N=C(C)\C(C)=C(/N)Cl: Ea = 1.65 ± 0.03 eV
→ C=C1C(N)=C(C)[NH+]1C.[Cl-]: Ea = 2.86 ± 0.03 eV  (loss of chloride)

---

**O=NC(O)C(=O)Cl**
→ O=NO/C(Cl)=C\O: Ea = 1.21 ± 0.09 eV  ([1,3] shift of a group)
→ O=[NH+]/C(O)=C(\[O-])Cl: Ea = 1.62 ± 0.02 eV  ([1,2] hydrogen shift)
→ Cl.O=CN=O.[C-]#[O+]: Ea = 1.77 ± 0.02 eV
→ O=C1ON(Cl)C1O: Ea = 2.03 ± 0.02 eV
→ Cl.O=C=C(O)N=O: Ea = 2.27 ± 0.02 eV  (loss of hydrogen chloride)
→ O=C(Cl)/C(O)=N\O: Ea = 2.41 ± 0.02 eV  ([1,3] hydrogen shift)
→ O=N/C(O)=C(\O)Cl: Ea = 2.53 ± 0.02 eV  ([1,3] hydrogen shift)

---

**NC(=S)OC(Cl)=C=O**
→ [O-]C1=C(Cl)OC(=S)[NH2+]1: Ea = 0.75 ± 0.02 eV  (ring closure (ring of 5))
→ N=C=S.O=CC(=O)Cl: Ea = 1.75 ± 0.03 eV
→ N=C(S)OC(Cl)=C=O: Ea = 1.86 ± 0.02 eV  ([1,3] hydrogen shift)
→ N=C=S.O=C=C(O)Cl: Ea = 2.03 ± 0.03 eV
→ NC(=O)SC(Cl)=C=O: Ea = 2.07 ± 0.09 eV  ([1,3] shift of a group)
→ O=C1NC(=S)OC1Cl: Ea = 2.09 ± 0.02 eV

---

**O=C1CCSC1[SiH3]**
→ [SiH3]OC1=CSCC1: Ea = 1.45 ± 0.02 eV  ([1,3] shift of a group)
→ [OH+]=C1CCSC1[SiH2-]: Ea = 2.38 ± 0.02 eV  ([1,4] hydrogen shift)
→ OC1=C([SiH3])SCC1: Ea = 2.85 ± 0.02 eV  ([1,3] hydrogen shift)
→ O=CCCSC=[SiH2]: Ea = 2.92 ± 0.02 eV
→ OC1=CCSC1[SiH3]: Ea = 3.22 ± 0.02 eV  ([1,3] hydrogen shift)